[R]CCl with hydroxide (hydrogen transfer between molecules): computed barriers for 13 substituents R (gas phase, electronic energies; relative to the pair in contact; products in contact; lowest routes found; from a machine-learned potential, ±2 kJ/mol)

R = cyclobutyl: ClCC1CCC1.[OH-] → Cl[CH-]C1CCC1.O

R,barrier relative to R = H / kJ/mol,reaction energy / kJ/mol
allyl,19,31
H,0,12
4-fluorophenyl,6,-7
4-chlorophenyl,3,-20
isopropenyl,13,-6
methylthio,-8,-7
4-(trifluoromethyl)phenyl,0,-38
dimethylphosphino,2,-6
trimethylsilyl,4,3
2-furyl,-2,-11
vinyl,-10,-23
benzyl,19,35
cyclobutyl,9,20
(R = H: 18 kJ/mol)